Loss of acetaldehyde: 12 computed examples (gas phase, electronic energies; closed-shell steps only; from a machine-learned potential)

(barrier; kcal/mol)
C=CC(Cl)(C=C)OCC → C=C/C(Cl)=C/C.CC=O: 50.0 ± 0.6
CCOC(O)(CC)/C(S)=C/Cl → CC/C(O)=C(/S)CCl.CC=O: 57.5 ± 0.8
CC(O)C(=N)C#CCl → CC=O.N=C=C=CCl: 52.5 ± 0.6
CSC(=O)/C(O)=C/C(C)O → C=C(O)C(=O)SC.CC=O: 92.1 ± 0.7
CCOCC(C)(O)C(C)=O → C=C(O)COCC.CC=O: 85.0 ± 0.5
C=CON(C=N)CS → CC=O.N=C=NCS: 39.6 ± 0.6
C=C(C(C)OCC)N(C)C → C/C=C(/C)N(C)C.CC=O: 51.2 ± 0.7
C=C/C(=C/C)C(C)O → CC=C=CC.CC=O: 59.0 ± 0.3
CN/C=C(\N)C(C)O → CC=O.CN/C=C\N: 65.6 ± 0.6
C=C/C(=C/C)C(C)O → C=C/C=C/C.CC=O: 86.0 ± 0.3
C=CO/C(N)=N\C(C)C → CC(C)N=C=N.CC=O: 44.0 ± 0.7
C=CON(C=N)CS → CC=O.N=C/N=C/S: 31.8 ± 0.6